Isomers by computed energy, kcal/mol (gas phase, electronic energies; best shapes found; from a machine-learned potential, ±0.7 kcal/mol)

| isomer | energy |
|---|---|
| C[C@]12CNC(=O)[C@](C)(N1)N2O | 0.0 |
| C[C@]12CN=C(O)[C@](C)(N1)N2O | 11.2 |
| CC1=NC(C)(C/N=C/O)N1O | 23.1 |
| C=N/C(O)=C(/C)N(O)C(C)=N | 26.3 |
| CC12CN=C(O)C(C)(N1)[NH+]2[O-] | 27.5 |

| isomer | energy |
|---|---|
| C[SiH](C=C=N)NC=O | 0.0 |
| C[Si@H]1NCO[C@H]1C#N | 9.4 |
| C=N[Si@H](C)[C@@H](O)C#N | 20.9 |
| C[SiH]1N=C=COCN1 | 27.5 |
| C=N[SiH](C)C(=N)C=O | 27.8 |
| C=[SiH]NCOC=C=N | 78.7 |

| isomer | energy |
|---|---|
| C=N/C(C#N)=N/N | 0.0 |
| N#CC1=NCN1N | 17.7 |
| [CH]/N=C(/C#N)NN | 41.6 |

| isomer | energy |
|---|---|
| CC/N=C/P(C)C | 0.0 |
| CCN(C)/C=P/C | 8.4 |
| C[CH-]/[NH+]=C/P(C)C | 23.6 |

| isomer | energy |
|---|---|
| NC/C=N/Cc1ccccc1 | 0.0 |
| c1ccc(CNC2CN2)cc1 | 16.0 |
| NC/C=N/C=C1/C=CC=CC1 | 24.1 |
| NC/C=N/C=C1\C=CC=CC1 | 25.5 |

| isomer | energy |
|---|---|
| N=C(O)/C(Cl)=C(/Cl)C(O)O | 0.0 |
| OC1=N[C@](Cl)(C(O)O)[C@H]1Cl | 3.8 |
| NC(Cl)(C(Cl)=C=O)C(O)O | 4.3 |
| OC1=C(Cl)C(Cl)(C(O)O)N1 | 16.6 |